Computed reactions and their energies (gas phase, no zero-point energy; relative to separate molecules; products apart, ions in contact; closed-shell steps only; from a machine-learned potential, ±0.6 kcal/mol)

C#CCCN=C.CB1CC(=O)C1
→ C#CCC[NH+]=C.CB1C=C([O-])C1: ΔE = 14.2 kcal/mol  (hydrogen transfer between molecules)

CCCCC(O)=S
→ CCCCC(=O)S: ΔE = -2.3 kcal/mol  ([1,3] hydrogen shift)
→ C=C(O)S.C=CC: ΔE = 40.2 kcal/mol  (loss of propene)
→ CCC/C=C(\O)S: ΔE = 15.1 kcal/mol  ([1,3] hydrogen shift)
→ OC1(S)CCCC1: ΔE = 2.1 kcal/mol
→ CCCC.O=C=S: ΔE = -8.5 kcal/mol
→ O.S=C1CCCC1: ΔE = 10.3 kcal/mol  (loss of water)
→ CCCC=C=S.O: ΔE = 31.1 kcal/mol  (loss of water)

C1CC23O[S+]2[C-]13
→ O=C1CCC1=S: ΔE = -64.7 kcal/mol
→ C=C1OSC1=C: ΔE = -39.8 kcal/mol

O=C(/C=C(/[O-])CC(F)(F)F)CBr
→ C=C([O-])C(Br)C(=O)CC(F)(F)F: ΔE = 18.4 kcal/mol  ([1,3] shift of a group)

OC1=C(Cl)OCCO1
→ C=C.O=C(O)C(=O)Cl: ΔE = -11.6 kcal/mol  (retro-[4+2] cycloaddition)
→ O=C=C(Cl)OCCO: ΔE = 20.6 kcal/mol
→ C=COC(Cl)C(=O)O: ΔE = -14.0 kcal/mol

CC1=CSC/C1=C/O
→ C/C(C=S)=C1/CC1O: ΔE = 36.4 kcal/mol  ([1,5] shift of a group)
→ CC1=C(C=O)CSC1: ΔE = -8.8 kcal/mol  ([1,5] hydrogen shift)
→ CC1=CSCC1C=O: ΔE = -5.1 kcal/mol  ([1,3] hydrogen shift)

C=CSC1(OC)CN1
→ CC=S.COC1=NC1: ΔE = 21.3 kcal/mol
→ COC(=N)CCC=S: ΔE = -32.8 kcal/mol
→ C=C(NCC=S)OC: ΔE = -14.5 kcal/mol
→ C=CSC1=NC1.CO: ΔE = 20.8 kcal/mol  (loss of methanol)
→ C=CS/C(=N\C)OC: ΔE = -22.2 kcal/mol
→ CC=S.COC1=CN1: ΔE = 61.4 kcal/mol

CCCC(=O)C=[N+]=[N-]
→ CCCc1cnno1: ΔE = 4.5 kcal/mol  (ring closure (ring of 5))
→ CCC1NN=CC1=O: ΔE = -8.5 kcal/mol
→ CC1CC(=O)C=NN1: ΔE = -10.6 kcal/mol
→ CC/C=C(/O)C=[N+]=[N-]: ΔE = 16.5 kcal/mol  ([1,3] hydrogen shift)

[N-]=[N+]=CC(=O)CCF
→ FCCc1cnno1: ΔE = 5.9 kcal/mol  (ring closure (ring of 5))
→ N#N.O=C=CCCF: ΔE = -33.8 kcal/mol  (loss of nitrogen)
→ N=N[C@@H]1C(=O)C[C@H]1F: ΔE = 20.6 kcal/mol

[N-]=[N+]=CC(=O)CC(N)=O
→ N#N.[NH2+]=C1CC([O-])=CO1: ΔE = 7.7 kcal/mol  (loss of nitrogen)
→ NC(=O)C1NN=CC1=O: ΔE = -8.8 kcal/mol
→ NC(=O)N1CC(=O)C=N1: ΔE = -13.2 kcal/mol

[N-]=[N+]=CC(=O)CCC(=O)O
→ O=C(O)CCc1cnno1: ΔE = 6.6 kcal/mol  (ring closure (ring of 5))
→ N#N.O=C=CCCC(=O)O: ΔE = -32.6 kcal/mol  (loss of nitrogen)
→ O=C(O)CC1NN=CC1=O: ΔE = -7.7 kcal/mol
→ [O-]C1=C=[N+]=NC(O)(O)CC1: ΔE = 54.1 kcal/mol

C[Si](C)(C)CC(=O)C=[N+]=[N-]
→ C[Si](C)(C)N1CC(=O)C=N1: ΔE = -19.9 kcal/mol
→ C[Si](C)(C)C1NN=CC1=O: ΔE = -6.9 kcal/mol
→ C[Si](C)(C)C/N=N\C=C=O: ΔE = 31.4 kcal/mol  ([1,4] shift of a group)